Computed activation energies (gas phase, no zero-point energy; closed-shell steps only; ±0.5 kcal/mol)

C[C@@H](Cl)[C@@H]1C[C@H]1OP

| product | barrier (kcal/mol) |
|---|---|
| C[C@H](/C=[O+]/[PH-])[C@@H](C)Cl | 62.7 |
| C/C=C/C(CCl)OP | 65.4 |
| C/C=C1/CC1OP.Cl | 69.0 |
| C[C@@H](Cl)[C@@H](P)CC=O | 69.0 |
| C[C@@H](Cl)[C@@H](C=O)CP | 69.1 |
| C/C(Cl)=C/CCOP | 69.8 |
| CC(Cl)C1=CC1.OP | 85.1 |

---

C[C@@]12CO[C@]1(S)O2

| product | barrier (kcal/mol) |
|---|---|
| CC1(O)COC1=S | 21.5 |
| C=C(C)OC(=O)S | 40.1 |
| CC1(CO)OC1=S | 40.2 |
| CC1(C(=O)S)CO1 | 41.1 |

---

C=C1SC1N

| product | barrier (kcal/mol) |
|---|---|
| C=C([S-])C=[NH2+] | 14.2 |
| CC(=S)C=N | 32.7 |
| C=C(N)C=S | 64.5 |
| C#CC(N)S | 75.6 |